Calculated reactions and barriers (gas phase, electronic energies; products apart, ions in contact; closed-shell steps only; ±3 kJ/mol)

reactant: CCCC(/C=[C:2](/C)F)=[O:1]
product: CCCC1=C[C:2](C)(F)[O:1]1
bonds: formed O1-C2
reaction energy: 86 kJ/mol
barrier: 219 kJ/mol

reactant: CCCC(=[O:1])/[CH:2]=C(/C)F
product: CCCC([OH:1])=[C:2]=C(C)F
bonds: broken C2-H3; formed O1-H3
reaction energy: 112 kJ/mol
barrier: 274 kJ/mol

reactant: C[CH2:1][CH2:2][C:3](=O)/C=[C:4](/C)F
product: C[CH:1]=[CH2:2].C[CH:4](F)C=[C:3]=O
bonds: broken C1-H5, C2-C3; formed C4-H5
reaction energy: 133 kJ/mol
barrier: 279 kJ/mol

reactant: CC[CH2:1]C(/C=C(/C)F)=[O:2]
product: CC/[CH:1]=C(/C=C(/C)F)[OH:2]
bonds: broken C1-H3; formed O2-H3
reaction energy: 36 kJ/mol
barrier: 298 kJ/mol

reactant: CCCC(=O)/C=[C:1](/[CH3:2])[F:3]
product: CCCC(=O)C=[C:1]=[CH2:2].[FH:3]
bonds: broken C1-F3, C2-H4; formed F3-H4
reaction energy: 113 kJ/mol
barrier: 340 kJ/mol


reactant: COP([O-])(OCC(=O)[CH3:2])=[O:1]
product: COP(=O)(OCC([O-])=[CH2:2])[OH:1]
bonds: broken C2-H3; formed O1-H3
reaction energy: 107 kJ/mol
barrier: 118 kJ/mol

reactant: COP(=O)(O[CH2:1]C(C)=O)[O-:2]
product: COP(=O)(O/[CH:1]=C(/C)[O-])[OH:2]
bonds: broken C1-H3; formed O2-H3
reaction energy: 110 kJ/mol
barrier: 130 kJ/mol

reactant: COP(=O)([O-])O[CH2:1]C(C)=[O:2]
product: COP(=O)([O-])O/[CH:1]=C(/C)[OH:2]
bonds: broken C1-H3; formed O2-H3
reaction energy: 20 kJ/mol
barrier: 134 kJ/mol


reactant: CO[P:3](=O)([O-])[O:2][CH2:1][N+:4](=O)[O-:5]
product: CO[P:3](=O)([O-])[O:5][N:4]=O.[CH2:1]=[O:2]
bonds: broken C1-N4, O2-P3; formed P3-O5
reaction energy: 43 kJ/mol
barrier: 231 kJ/mol

reactant: COP(=O)([O-])O[CH2:1][N+](=O)[O-:2]
product: COP(=O)([O-])O/[CH:1]=[N+](\[O-])[OH:2]
bonds: broken C1-H3; formed O2-H3
reaction energy: 59 kJ/mol
barrier: 289 kJ/mol


reactant: COP(=O)(O[CH2:2]S(C)(=O)=O)[O-:1]
product: COP(=O)(O[CH:2]=S(C)(=O)[O-])[OH:1]
bonds: broken C2-H3; formed O1-H3
reaction energy: 140 kJ/mol
barrier: 314 kJ/mol

reactant: COP(=O)(OC[S:2](=O)(=O)[CH3:3])[O-:1]
product: COP(=O)(OC[S:2](=O)[O-])[O:1][CH3:3]
bonds: broken S2-C3; formed O1-C3
reaction energy: 107 kJ/mol
barrier: 321 kJ/mol


reactant: COP([O-])([O:2][CH2:1][CH2:4]O)=[O:3]
product: COP([O-])(=[O:2])[OH:3].O[CH:4]=[CH2:1]
bonds: broken C1-O2, C4-H5; formed O3-H5
reaction energy: -3 kJ/mol
barrier: 230 kJ/mol

reactant: COP(=O)(OC[CH2:2][OH:3])[O-:1]
product: COP1(=O)OC[CH2:2][O:1]1.[OH-:3]
bonds: broken C2-O3; formed O1-C2
reaction energy: 218 kJ/mol
barrier: 243 kJ/mol

reactant: COP([O-])(O[CH2:1]C[OH:3])=[O:2]
product: COP(=O)(O[CH-:1]C[OH:3])[OH:2]
bonds: broken C1-H4, O3-H5; formed O2-H5, O3-H4
reaction energy: 244 kJ/mol
barrier: 289 kJ/mol


reactant: COP(=O)(OCC1[CH2:2][CH2:3]1)[O-:1]
product: COP1(=O)OCC([CH2-:2])[CH2:3][O:1]1
bonds: broken C2-C3; formed O1-C3
reaction energy: 202 kJ/mol
barrier: 222 kJ/mol

reactant: COP(=O)(OC[CH:2]1C[CH2:3]1)[O-:1]
product: COP1(=O)OC[CH:2](C[CH2-:3])[O:1]1
bonds: broken C2-C3; formed O1-C2
reaction energy: 232 kJ/mol
barrier: 245 kJ/mol

reactant: COP(=O)([O-])O[CH2:1][CH:2]1C[CH2:3]1
product: COP(=O)([O-])O/[CH:1]=[CH:2]\C[CH3:3]
bonds: broken C1-H4, C2-C3; formed C3-H4
reaction energy: -46 kJ/mol
barrier: 314 kJ/mol

reactant: COP(=O)([O-:1])[O:2][CH2:3][CH:4]1C[CH2:5]1
product: COP([O-])([O:1][CH2:5]C[CH:4]=[CH2:3])=[O:2]
bonds: broken O2-C3, C4-C5; formed O1-C5
reaction energy: -25 kJ/mol
barrier: 328 kJ/mol

reactant: CO[P:1](=O)([O-])[O:2][CH2:3]C1CC1
product: C1CC1[CH:3]=[O:2].CO[PH:1](=O)[O-]
bonds: broken P1-O2, C3-H4; formed P1-H4
reaction energy: 99 kJ/mol
barrier: 367 kJ/mol